Computed reactions, easiest found (gas phase, no zero-point energy; relative to separate molecules; from a machine-learned potential, ±3 kJ/mol)

reaction, barrier, reaction energy (kJ/mol)
CN(C)CN=C=N.COO >> COO/C(N)=N\CN(C)C  144  -84
CN(C)CN=C=N.COO >> COOC(=N)NCN(C)C  156  -103